Isomers by computed energy, kJ/mol (gas phase, no zero-point energy; best shapes found)

CC1OCC(=N)C1=C=O < C/C=C(\C=O)C(=N)C=O < COC(C)C(=C=O)C#N < CC(C=C=O)OCC#N < C=CC(=C=O)C(=N)CO < N=C1CO[C@@H]2C[C@]12C=O < C=COCC(N)=C=C=O < CC(C#C[O-])OCC#[NH+]
0, 8 ± 3, 18 ± 3, 26 ± 3, 43 ± 3, 45 ± 3, 89 ± 3, 387 ± 9